Isomers by computed energy, kJ/mol (gas phase, no zero-point energy; best shapes found)

C/C=C/CC(F)C(=O)F  0
C=CCCC(F)C(=O)F  12 ± 3
CC1CCC(F)=C(F)O1  47 ± 3
C/C=C\C/C(F)=C(\O)F  112 ± 3
C=CCC/C(F)=C(\O)F  115 ± 3

C/C=N\C1CCC1=C(C)C  0
C=C(C)C1=NC1CCCC  28 ± 3
C=C(C)[C@@]12CC[C@@H]1N2CC  71 ± 3

CCOC(=S)C(=N)C=N  0
CCOC(=S)C(N)=C=N  30 ± 3
CCOC1(S)N=C1C=N  153 ± 3

CC(=O)C(F)CS  0
C[C@@]1(O)SC[C@H]1F  22 ± 2
C=C(O)C(F)CS  48 ± 2
C/C(O)=C(\F)CS  52 ± 2

C=C(C)CCN(O)CC  0
CC/C=C\CN(O)CC  16 ± 3
CCN(O)CCC1CC1  37 ± 3

NC(=O)O/C(C=O)=N/S  0
O=C1NOC/C(=N\S)O1  164 ± 3
O=C=NOCC(=O)NS  187 ± 3
OC1=NOC/C(=N\S)O1  206 ± 3
O=C=NOC/C(O)=N\S  236 ± 3
C=C(N=[SH+])OC(=O)N[O-]  342 ± 9